Isomers by computed energy, kcal/mol (electronic energies, gas phase; best shapes found)

| isomer | energy |
|---|---|
| CC1NCN(O)CC1=O | 0.0 |
| CC1=C(O)CN(O)CN1 | 7.4 ± 0.6 |
| C[C@H]1NCN2C[C@]1(O)O2 | 15.5 ± 0.6 |
| CC(=O)C(C)NCN=O | 19.6 ± 0.6 |
| C[C@H]1N2CN(O)C[C@]12O | 22.2 ± 0.6 |
| CNC(C)C(=O)CN=O | 24.4 ± 0.6 |
| C=C(O)C(C)NCN=O | 29.4 ± 0.6 |

---

| isomer | energy |
|---|---|
| CC/N=C1/CCOC1=O | 0.0 |
| C/C=N\C1=CCOC1O | 21.8 ± 0.6 |
| C=C/N=C1/CCOC1O | 23.3 ± 0.6 |
| C=C/N=C1\CCOCO1 | 24.8 ± 0.6 |
| C/C=N\[C@]12CCO[C@H]1O2 | 31.9 ± 0.6 |

---

| isomer | energy |
|---|---|
| C/C=C1\CCNN1PCC | 0.0 |
| CCNN=C=C(C)PCC | 20.8 ± 0.7 |
| CC#CN(NCC)PCC | 33.8 ± 0.7 |

---

| isomer | energy |
|---|---|
| O=C1C[C@H]2S[C@H]2C1 | 0.0 |
| O=C1CC(C=S)C1 | 23.9 ± 0.5 |
| O=C1CC(=CS)C1 | 25.4 ± 0.5 |
| CC(C=S)C=C=O | 25.6 ± 0.5 |
| C=C(O)CC=C=S | 32.2 ± 0.5 |
| C=C1CC=CSO1 | 33.1 ± 0.5 |
| OC1=CC(C=S)C1 | 37.0 ± 0.5 |

---

| isomer | energy |
|---|---|
| C=C(C=O)N(C)PCl | 0.0 |
| CC(=C=O)N(C)PCl | 7.1 ± 0.6 |
| CN(PCl)C1=C(O)C1 | 42.7 ± 0.6 |
| C/[N+](=P\Cl)[C-]1CC1O | 50.4 ± 0.6 |

---

| isomer | energy |
|---|---|
| CC1CCC/C(=C\O)O1 | 0.0 |
| C/C=C(\C=O)OC(C)C | 8.9 ± 0.4 |
| CC(C)OC1(C=O)CC1 | 16.9 ± 0.4 |
| C=C(C)O/C(=C/O)CC | 17.2 ± 0.4 |
| C=C/C(=C\O)OC(C)C | 18.3 ± 0.4 |

---

| isomer | energy |
|---|---|
| Cc1[nH]cc(S)c1N=O | 0.0 |
| CC1=NCC(=S)/C1=N/O | 1.7 ± 0.6 |
| CC1=C(N=O)C(=S)CN1 | 9.8 ± 0.6 |
| C=C1NCC(=S)/C1=N/O | 10.4 ± 0.7 |
| CC1=NCC(S)=C1N=O | 11.5 ± 0.6 |
| S=C1CNC2CON=C12 | 15.0 ± 0.6 |
| CC(=N)/C(N=O)=C1\CS1 | 38.1 ± 0.6 |

---

| isomer | energy |
|---|---|
| C=CN[SiH](N)C(C)(C)C | 0.0 |
| CC(C)(C)[SiH]1NCCN1 | 0.6 ± 0.6 |
| C=N[SiH](NC)C(C)(C)C | 17.8 ± 0.6 |
| CC(C)(C)[SiH2]NCC=N | 32.6 ± 0.6 |

---

| isomer | energy |
|---|---|
| C=CC(=N)OC(O)CO | 0.0 |
| OCC(O)OC1=NCC1 | 6.3 ± 0.6 |
| OCC(O)OC1=CCN1 | 23.6 ± 0.6 |

---

| isomer | energy |
|---|---|
| C=NSC/N=C/N | 0.0 |
| NC1CN1/C=N/S | 17.3 ± 2.1 |
| NCC/N=C\N=S | 25.2 ± 2.1 |
| N=CCNCN=S | 26.9 ± 2.1 |
| NC1CN2CN2S1 | 31.9 ± 2.1 |
| NC1CN1CN=S | 40.7 ± 2.1 |
| [CH2-]/[N+](=C\N)CN=S | 63.7 ± 2.1 |